Computed reactant, transition state and product (electronic energies, gas phase; ±3 kJ/mol)

C=C=C([C@@H](C)N)[C@](C)(O)S → C=C=C(C(C)=S)C(C)N.O (loss of water)

Start (Å)
C -2.31 1.57 -0.15
C -1.25 0.81 -0.09
C -0.20 0.03 -0.05
C 0.93 0.16 -1.06
C 0.62 1.14 -2.18
N 2.17 0.50 -0.33
C -0.08 -1.05 1.02
C -1.21 -1.03 2.03
O 1.11 -0.93 1.75
S -0.12 -2.66 0.08
H -3.17 1.27 -0.74
H -2.36 2.51 0.38
H 1.10 -0.83 -1.48
H 1.46 1.19 -2.87
H -0.26 0.82 -2.74
H 0.43 2.14 -1.79
H 2.96 0.44 -0.95
H 2.12 1.46 0.00
H -1.05 -1.83 2.75
H -2.17 -1.18 1.54
H -1.21 -0.07 2.55
H 1.79 -0.58 1.14
H 0.24 -3.39 1.14

Saddle point (Å), 134 kJ/mol above the start
C -2.25 1.73 -0.12
C -1.26 0.88 -0.08
C -0.29 -0.01 -0.07
C 0.87 0.07 -1.04
C 0.67 1.07 -2.17
N 2.09 0.34 -0.24
C -0.30 -1.16 0.90
C -1.33 -1.05 2.00
O 1.06 -1.23 1.59
S -0.21 -2.80 0.12
H -3.12 1.53 -0.73
H -2.22 2.65 0.45
H 0.99 -0.93 -1.45
H 1.54 1.07 -2.82
H -0.21 0.81 -2.76
H 0.52 2.08 -1.78
H 2.92 0.17 -0.79
H 2.10 1.32 0.03
H -1.20 -1.87 2.70
H -2.33 -1.12 1.56
H -1.24 -0.10 2.52
H 1.67 -0.65 1.03
H 1.07 -2.32 1.12

Product (Å), +13 kJ/mol from the start
C -1.92 1.98 0.24
C -1.19 0.92 0.01
C -0.45 -0.14 -0.25
C 0.68 -0.06 -1.26
C 0.42 0.94 -2.37
N 1.92 0.19 -0.51
C -0.70 -1.39 0.50
C -1.57 -1.29 1.71
O 1.85 -0.61 2.31
S -0.02 -2.81 0.05
H -2.83 2.16 -0.31
H -1.63 2.70 1.00
H 0.78 -1.06 -1.68
H 1.25 0.94 -3.07
H -0.50 0.70 -2.91
H 0.31 1.95 -1.97
H 2.72 0.01 -1.10
H 1.96 1.18 -0.26
H -1.78 -2.28 2.11
H -2.50 -0.78 1.48
H -1.05 -0.70 2.46
H 1.95 -0.47 1.35
H 1.83 -1.56 2.41

Changing bonds at start, saddle and product (Å; atoms numbered as listed): C7–O9 1.40, 1.53, 3.22; S10–H23 1.34, 1.69, 3.24; O9–H23 2.68, 1.19, 0.96